Calculated reactions (electronic energies, gas phase; relative to separate molecules; closed-shell steps only)

# BrC1=CCCN1.CC(N)(F)CCl
- C[C@@](F)(CCl)N[C@]1(Br)CCCN1: barrier 200 ± 4 kJ/mol
- C[C@@](N)(F)C[C@@H]1CCN=C1Br.Cl: barrier 296 ± 4 kJ/mol
- N[C@@](F)(CCl)C[C@H]1CC[NH2+][C-]1Br: barrier 321 ± 4 kJ/mol
# CCC(=O)NC(C)SC
- CC/C(O)=N\C(C)SC: barrier 212 ± 3 kJ/mol
- CC=N.CCC(=O)SC: barrier 237 ± 3 kJ/mol
- C/C=N/C(=O)CC.CS: barrier 241 ± 3 kJ/mol
- CC[C@@]1(O)CS[C@@H](C)N1: barrier 290 ± 3 kJ/mol
- CC.CSC(C)N=C=O: barrier 363 ± 3 kJ/mol
- CCC(=O)NCCSC: barrier 378 ± 3 kJ/mol
- C.CCC(=O)/N=C\SC: barrier 445 ± 3 kJ/mol
# CCC1OCC1=S
- CC[C@@H]1O[C@H]2S[C@@H]12: barrier 196 ± 2 kJ/mol
- CC[C@@H]1S[C@@]12CO2: barrier 231 ± 9 kJ/mol
- C=C.SC1=COC1: barrier 233 ± 2 kJ/mol
- C/C=C/C(=S)CO: barrier 266 ± 2 kJ/mol
- CC1COCC1=S: barrier 374 ± 2 kJ/mol
# C[BH2-][O+]1CC1COC
- CBOCCCOC: barrier 163 ± 2 kJ/mol
- CBOC(C)COC: barrier 175 ± 2 kJ/mol
- CBOC/C=C/OC.[H][H]: barrier 207 ± 2 kJ/mol
# OC1=C=C(CCl)C(O)CC1
- O=C1C=C(CCl)C(O)CC1: barrier 91 ± 3 kJ/mol
- O=CCCC(O)C#CCCl: barrier 214 ± 3 kJ/mol
- O.OC1=C=C(CCl)C=CC1: barrier 293 ± 3 kJ/mol
- CCC(O)C(=C=C=O)CCl: barrier 327 ± 3 kJ/mol
- CCC(O)=C=C(C=O)CCl: barrier 350 ± 3 kJ/mol
# CCC[Si@@](N)(O)[C@H](C)O
- CCC.C[C@@H]1O[Si@@]1(N)O: barrier 252 ± 3 kJ/mol
- CC(O)[Si](N)=O.CCC: barrier 256 ± 3 kJ/mol
- C=C[Si](N)(O)CCC.O: barrier 266 ± 3 kJ/mol
- CCC[Si](N)([O-])[OH+]CC: barrier 275 ± 3 kJ/mol
- CCC[Si](=N)O.CCO: barrier 321 ± 3 kJ/mol
- CC(O)[Si](=N)O.CCC: barrier 330 ± 3 kJ/mol
- CC/C=[Si](/N)O.CCO: barrier 385 ± 3 kJ/mol
# CC(C#N)(C=O)C(N)=O
- CC(C#N)(C=O)C(=N)O: barrier 205 ± 3 kJ/mol
- CC(=C=N)C=O.N=C=O: barrier 223 ± 3 kJ/mol
- C[C@@]1(C#N)C(=N)O[C@H]1O: barrier 267 ± 3 kJ/mol
- CC(C#N)C=O.N=C=O: barrier 300 ± 3 kJ/mol
# CCN(C)C(CC)(CC)CF
- C=C.CCC(CC)(CF)NC: barrier 281 ± 3 kJ/mol
- CC.CC/C(=C/F)N(C)CC: barrier 398 ± 3 kJ/mol
- C/C=C(\CF)N(C)CC.CC: barrier 426 ± 3 kJ/mol